Substitution at oxygen: 6 computed examples (gas phase, no zero-point energy; relative to separate molecules; from a machine-learned potential)

barrier in kcal/mol
COOC(=O)O.O=N[C@@H]1O[C@H]1Cl>>CO[N+](=O)[C@@H]1O[C@H]1Cl.O=C([O-])O  22 ± 2
C=[O+][O-].N=CCS>>C=O.N=CC[SH]=O  42 ± 2
C#[N+][O-].CSC(C)=N>>C#N.CC(=N)S(C)=O  48 ± 1
C=[N+](C)[O-].CSCC=N>>C=NC.CS(=O)CC=N  48 ± 1
CC(=N)[N+](=O)[O-].P>>CC(=N)N=O.O=[PH3]  51 ± 1
C=[N+](C)[O-].CC(=N)c1cccs1>>C=NC.CC(=N)C1=CC=CS1=O  53 ± 1